[3,3] sigmatropic shift, calculated (electronic energies, gas phase; closed-shell steps only; from a machine-learned potential)

barrier, reaction energy in kcal/mol
C=C=C(CN(N)C=C)NS → C=C(C/C=N/N)C(=C)NS: 33.5 ± 0.7, -27.1 ± 0.7
CC=C=C(N)SC(C)=C=O → CC(=S)C(=O)C(C)C#CN: 29.0 ± 0.7, -1.4 ± 0.7
C#CNOC#C → N=C=CC=C=O: 3.1 ± 0.4, -95.5 ± 0.4
C=C(C)C(CF)C/N=C\C → C=NC(C)C/C(C)=C/CF: 33.1 ± 0.7, -0.1 ± 0.7
C=C=NC(C=C)CO → N#CCC/C=C\CO: 23.1 ± 0.6, -30.0 ± 0.6
C=C=C(CN(N)C=C)NS → C=C(C/C=N\N)C(=C)NS: 42.9 ± 0.7, -28.4 ± 0.7
O=C=C1OC=CCC1=O → C=CC1OC(=C=O)C1=O: 72.3 ± 0.4, 27.1 ± 0.4
C=CN1C=C(C)CCN1C=C → C=C/N=C/C1(C)CC=NCC1: 33.3 ± 0.8, -28.1 ± 0.8
C=C[SiH2]CC(=O)CC → C=C(CC)OCC=[SiH2]: 55.6 ± 0.6, 47.8 ± 0.6
C=C1CN1C(F)=C=O → FC#COCC1=NC1: 56.3 ± 0.7, 39.3 ± 0.6